Calculated reaction path (gas phase, electronic energies; from a machine-learned potential, ±0.5 kcal/mol)

C1OCC2(CO2)S1 → O=CC1COCS1

Reactant (Å):
C -1.078 -1.380 0.905
O 0.018 -0.789 1.550
C 0.862 -0.266 0.550
C 0.005 0.399 -0.524
C 0.320 1.670 -1.162
O 0.577 0.415 -1.822
S -1.683 -0.148 -0.295
H -1.848 -1.594 1.638
H -0.778 -2.289 0.379
H 1.426 -1.066 0.059
H 1.549 0.432 1.021
H 1.204 2.217 -0.858
H -0.479 2.256 -1.597

Transition state (Å), 44 kcal/mol above it:
C -1.241 -1.189 1.124
O 0.040 -0.878 1.539
C 0.793 -0.453 0.410
C -0.090 0.459 -0.374
C 0.561 1.389 -1.324
O 1.692 0.902 -1.785
S -1.704 0.123 -0.114
H -1.923 -1.166 1.968
H -1.299 -2.140 0.588
H 1.084 -1.295 -0.229
H 1.697 0.063 0.725
H 0.654 2.277 -0.616
H -0.169 1.765 -2.070

Product (Å), at -21 kcal/mol:
C -1.040 -1.110 0.668
O 0.127 -0.913 1.413
C 0.942 0.081 0.799
C 0.102 0.930 -0.165
C 0.264 0.547 -1.617
O 0.858 -0.434 -1.993
S -1.633 0.550 0.228
H -1.776 -1.615 1.286
H -0.845 -1.676 -0.247
H 1.746 -0.397 0.238
H 1.354 0.691 1.598
H 0.258 2.000 -0.036
H -0.262 1.205 -2.328

Bond lengths, start to saddle to product (Å; atoms in order): C4-O6 1.42, 2.31, 2.40; C5-H12 1.08, 1.14, 2.15; C4-H12 2.20, 1.98, 1.09